Isomers by computed energy, kJ/mol (electronic energies, gas phase; best shapes found)

isomer,energy
C=NC[C@]1(C(O)O)CC[C@H]1C,0
C[C@@H]1CC[C@H]1CN(C)OC=O,111 ± 3
C[C@@H]1CC[C@@]12CN(C)O[C@H]2O,121 ± 3

isomer,energy
CC12N=S1N2C=N,0
C/C(N=S)=N/C=N,60 ± 9
C/C(=N/[S-])C1N=[NH+]1,257 ± 9
C[C@@]1(N=S)[C@H]2NN21,309 ± 9

isomer,energy
C/N=C1\CCCC1PN,0
CNC1=C(PN)CCC1,3 ± 3
CN[C@@]12CCC[C@@H]1P2N,16 ± 3

isomer,energy
O=C1CCPCS1,0
OC1=CCPCS1,58 ± 2
C=PCSC(C)=O,63 ± 2
C=[PH]1CCC(=O)S1,66 ± 2
C=PCCC(=O)S,74 ± 2
C=PCCC(O)=S,82 ± 2
O=C=CCPCS,119 ± 2
C=PCSC(=C)O,148 ± 2